[R]CN with methylborane: calculated barriers against R (gas phase, no zero-point energy; reactants and products apart; lowest routes found; from a machine-learned potential, ±0.5 kcal/mol)

R = aminomethyl: BC.NCCN → CBC(N)CN.[H][H]

R,barrier relative to R = H / kcal/mol,reaction energy / kcal/mol
chloromethyl,-1,4
aminomethyl,0,4
H,0,3
tert-butyl,1,5
cyanomethyl,2,5
(R = H: 23 kcal/mol)